Calculated reactions, lowest barriers found (electronic energies, gas phase; products apart; closed-shell steps only)

Start: C=C(O)/C(C)=C(/C)C(=C)OC

| product | reaction energy (kcal/mol) | barrier (kcal/mol) | kind |
|---|---|---|---|
| COC1(C)CC(=O)C(C)=C1C | -36.0 ± 0.5 | 39.2 ± 0.5 |  |
| COC1=C(C)[C@]2(C)C[C@]2(O)C1 | -6.1 ± 0.5 | 44.4 ± 0.5 |  |
| CO[C@]12CC(O)=C(C)[C@@]1(C)C2 | -8.2 ± 0.5 | 46.2 ± 2.0 |  |
| COC1=C(C)C(C)=C(O)CC1 | -19.6 ± 0.4 | 50.9 ± 2.2 | ring closure (ring of 6) |
| C=C(OC)[C@H](C)[C@@]1(C)CC1=O | 13.5 ± 0.4 | 56.3 ± 0.4 |  |
| C=C(O)/C(C)=C(/C)C1CCO1 | 4.3 ± 0.4 | 87.2 ± 2.0 |  |

Start: CC(C)C(O)(Br)CF

| product | reaction energy (kcal/mol) | barrier (kcal/mol) | kind |
|---|---|---|---|
| Br.CC(C)C(=O)CF | 11.7 ± 0.6 | 30.6 ± 0.6 | loss of hydrogen bromide |
| Br.CC(C)/C(O)=C/F | 20.6 ± 0.6 | 36.2 ± 0.6 | loss of hydrogen bromide |
| Br.CC(C)=C(O)CF | 20.6 ± 0.6 | 39.9 ± 0.6 | loss of hydrogen bromide |
| CC(C)C(O)(F)CBr | -8.1 ± 0.6 | 42.9 ± 0.6 |  |
| CC(C)CC(=O)Br.F | -4.8 ± 0.6 | 73.2 ± 0.6 | loss of hydrogen fluoride |
| CC(C)/C(Br)=C\F.O | 18.8 ± 0.6 | 82.1 ± 0.6 | loss of water |
| CC(C)/C(Br)=C/F.O | 18.6 ± 0.6 | 82.6 ± 0.6 | loss of water |

Start: COc1ccc(C[NH2+]C(C)=O)cc1

| product | reaction energy (kcal/mol) | barrier (kcal/mol) | kind |
|---|---|---|---|
| COc1ccc(C/[NH+]=C(/C)O)cc1 | -13.8 ± 0.9 | 42.0 ± 0.9 | [1,3] hydrogen shift |

Start: C=C=C1OC(=C=N)CC1=S

| product | reaction energy (kcal/mol) | barrier (kcal/mol) | kind |
|---|---|---|---|
| C=C=C=C([S-])CC(=O)C#[NH+] | 33.8 ± 2.1 | 44.4 ± 2.1 | ring opening |
| C=C=c1oc(=C=N)cc1S | -4.9 ± 0.7 | 50.2 ± 0.7 |  |
| C=C=C1OC2(C=N2)CC1=S | 4.6 ± 0.7 | 61.9 ± 0.7 |  |
| C=C=c1[oH+]c(=C=N)cc1[S-] | 56.6 ± 0.8 | 78.5 ± 0.7 | hydrogen shift |

Start: CC#CCC(C)(C)C(O)CC

| product | reaction energy (kcal/mol) | barrier (kcal/mol) | kind |
|---|---|---|---|
| CC#CCC(C)(C)/C=C\C.O | 16.6 ± 0.4 | 73.6 ± 0.4 | loss of water |
| CC.CC#CCC(C)(C)C=O | 13.3 ± 0.4 | 88.8 ± 0.5 | loss of ethane |

Start: Nc1n[nH]cc1O

| product | reaction energy (kcal/mol) | barrier (kcal/mol) | kind |
|---|---|---|---|
| Nc1[nH]ncc1O | 2.8 ± 0.5 | 47.3 ± 0.5 | [1,5] hydrogen shift |
| NC1=C(O)CN=N1 | 21.4 ± 0.5 | 51.0 ± 0.5 | [1,5] hydrogen shift |
| N=CC1(O)N=C1N | 29.3 ± 0.5 | 65.8 ± 2.1 | [1,3] shift of a group |
| N=c1[nH][nH]cc1O | 16.5 ± 0.5 | 65.8 ± 0.5 | [1,3] hydrogen shift |
| NC1=N[NH+]=CC1[O-] | 49.3 ± 0.5 | 68.0 ± 0.6 | [1,2] hydrogen shift |

Start: C=C(C)/C(C)=C(/N)NC

| product | reaction energy (kcal/mol) | barrier (kcal/mol) | kind |
|---|---|---|---|
| C/N=C(\N)C(C)=C(C)C | -9.4 ± 0.6 | 22.2 ± 0.6 | [1,5] hydrogen shift |
| C.C=C=C(C)/C(N)=N/C | 19.5 ± 0.6 | 73.5 ± 0.6 | loss of methane |

Start: C=C1CCNC(C)(C)C1F

| product | reaction energy (kcal/mol) | barrier (kcal/mol) | kind |
|---|---|---|---|
| CC(C)=NCC/C(C)=C/F | 14.8 ± 0.7 | 60.7 ± 0.7 |  |
| CC(C)=NCC/C(C)=C\F | 14.6 ± 0.7 | 62.9 ± 0.7 |  |
| C=C(C)NCC/C(C)=C\F | 18.2 ± 0.7 | 67.5 ± 0.7 |  |
| C[C@]12CC[C@@H](CCN1)[C@@H]2F | 77.8 ± 0.7 | 127.3 ± 0.7 |  |

Start: C/C=C(\CF)C(=O)NN(C)C

| product | reaction energy (kcal/mol) | barrier (kcal/mol) | kind |
|---|---|---|---|
| C/C=C(\CF)C(=N)O.C=NC | 5.7 ± 0.8 | 55.5 ± 0.8 |  |
| C=CC(=C)C(=O)NN(C)C.F | 14.8 ± 0.8 | 62.4 ± 0.8 | loss of hydrogen fluoride |
| C/C=C\CF.CN(C)N=C=O | 27.1 ± 0.8 | 74.8 ± 0.8 |  |

Start: CC(C)C(C)(F)C=N

| product | reaction energy (kcal/mol) | barrier (kcal/mol) | kind |
|---|---|---|---|
| C=C(C=N)C(C)C.F | 12.8 ± 0.6 | 58.7 ± 0.6 | loss of hydrogen fluoride |
| CC(C)=C(C)C=N.F | 11.7 ± 0.6 | 60.4 ± 0.6 | loss of hydrogen fluoride |
| C/C(F)=C/N.C=CC | 27.7 ± 0.6 | 62.7 ± 0.6 | loss of propene |
| CC(=C=N)C(C)C.F | 21.3 ± 0.6 | 70.8 ± 0.6 | loss of hydrogen fluoride |

Start: C=C(O)C1(O)NCCO1

| product | reaction energy (kcal/mol) | barrier (kcal/mol) | kind |
|---|---|---|---|
| C=C(O)C(=O)NCCO | -13.8 ± 0.6 | 32.2 ± 0.7 |  |
| C=C(O)C(=O)OCCN | -9.0 ± 0.6 | 42.0 ± 0.6 |  |
| C=C(O)C1=NCCO1.O | 1.7 ± 0.6 | 49.1 ± 0.6 | loss of water |

Start: CO/C([O-])=C\Cc1cccs1

| product | reaction energy (kcal/mol) | barrier (kcal/mol) | kind |
|---|---|---|---|
| [CH2-]OC(=O)CCc1cccs1 | 29.1 ± 0.8 | 41.3 ± 0.8 | [1,4] hydrogen shift |
| [O-]/C1=C/C[C@H]2C=C[C@H](CO1)S2 | 64.3 ± 0.8 | 86.9 ± 0.8 |  |